Computed barriers and reaction energies (electronic energies, gas phase; reactants and products apart; closed-shell steps only)

reactant: O=C1[SiH2][CH2:4][S:3][C@@H:2](C#[CH:1])[C@H]1S
product: O=C([SiH2][CH:4]=[S:3])C(S)[CH:2]=C=[CH2:1]
bonds: broken C2–S3, C4–H5; formed C1–H5
barrier: 44 ± 1 kcal/mol
reaction energy: +20 ± 1 kcal/mol

reactant: C#C[C@@H]1SC[SiH2][C:1](=O)[C@@H:2]1[SH:3]
product: C#CC(SC[SiH2][CH:1]=O)[CH:2]=[S:3]
bonds: broken C1–C2, S3–H4; formed C1–H4
barrier: 77 ± 1 kcal/mol
reaction energy: +29 ± 1 kcal/mol

reactant: C#C[C@@H:1]1SC[SiH2]C(=O)[C@@H:2]1[SH:3]
product: C#C[CH2:1]SC[SiH2]C(=O)[CH:2]=[S:3]
bonds: broken C1–C2, S3–H4; formed C1–H4
barrier: 78 ± 1 kcal/mol
reaction energy: +20 ± 1 kcal/mol

reactant: CC#CC(=O)C/C(C)=[N:1]\C[SH:2]
product: CC#CC(=O)C/C(C)=[NH+:1]\C[S-:2]
bonds: broken S2–H3; formed N1–H3
barrier: 32 ± 1 kcal/mol
reaction energy: +18 ± 1 kcal/mol

reactant: CC#C[C:1](=O)[CH2:2]/C(C)=N\[CH2:3]S
product: CC#C[CH:1]=O.CC(/N=[CH:3]/S)=[CH2:2]
bonds: broken C1–C2, C3–H4; formed C1–H4
barrier: 58 ± 1 kcal/mol
reaction energy: +24 ± 1 kcal/mol

reactant: [SiH3][C@H:2]1CC[C@@H:1]1[CH2:3]C=[CH2:4]
product: C(=[CH2:3])[CH3:4].[SiH3][C:2]1=[CH:1]CC1
bonds: broken C1–C3, C2–H5; formed C4–H5
barrier: 56 ± 1 kcal/mol
reaction energy: +25 ± 1 kcal/mol

reactant: [SiH3][C@H]1C[CH2:1][C@@H:2]1[CH2:3]C=[CH2:4]
product: C(=[CH2:3])[CH3:4].[SiH3]C1C[CH:1]=[CH:2]1
bonds: broken C1–H5, C2–C3; formed C4–H5
barrier: 60 ± 1 kcal/mol
reaction energy: +27 ± 1 kcal/mol

reactant: C=CC[C@H:3]1[CH2:2][CH2:1][C@@H:4]1[SiH3]
product: C=CC/[CH:3]=[CH:4]/[SiH3].[CH2:1]=[CH2:2]
bonds: broken C1–C4, C2–C3
barrier: 65 ± 2 kcal/mol
reaction energy: +21 ± 1 kcal/mol

reactant: [SiH3][C@@H]1[C@@H](C[CH:2]=[CH2:3])C[CH2:1]1
product: [SiH3][C@@H]1[C@@H]2C[C@H:1]1[C@@H:2]([CH3:3])C2
bonds: broken C1–H4; formed C1–C2, C3–H4
barrier: 93 ± 1 kcal/mol
reaction energy: -10 ± 1 kcal/mol

reactant: [SiH3][C@H:1]1CC[C@@H]1C[CH:2]=[CH2:3]
product: [SiH3][C@@:1]12CC[C@@H]1C[CH2:2][CH2:3]2
bonds: broken C1–H4; formed C1–C3, C2–H4
barrier: 95 ± 1 kcal/mol
reaction energy: -18 ± 1 kcal/mol

reactant: [SiH3][C@H]1C[CH2:1][C@@H]1C[CH:2]=[CH2:3]
product: [SiH3][C@H]1C[C@H:1]2[C@@H]1C[CH2:2][CH2:3]2
bonds: broken C1–H4; formed C1–C3, C2–H4
barrier: 102 ± 1 kcal/mol
reaction energy: -18 ± 1 kcal/mol

reactant: N/[CH:1]=[CH:2]\C1=CN1.NC#[C:3]N=[C:4]=O
product: N[C@H:1]1[C@@H:2](C2=CN2)[C:4]([O-])=N[C:3]1=C=[NH2+]
bonds: formed C1–C3, C2–C4
barrier: 12 ± 1 kcal/mol
reaction energy: -19 ± 1 kcal/mol

reactant: C[C@:1]12N[C@H:2]1N=N[CH2:3][O:4]2
product: C[C:1](N/[CH:2]=N\N=[CH2:3])=[O:4]
bonds: broken C1–C2, C3–O4
barrier: 43 ± 1 kcal/mol
reaction energy: -41 ± 1 kcal/mol

reactant: C[C@]12O[CH2:3]N=N[C@H:2]1[NH:1]2
product: CC1([NH2:1])O[CH:3]=NN=[CH:2]1
bonds: broken N1–C2, C3–H4; formed N1–H4
barrier: 46 ± 1 kcal/mol
reaction energy: -30 ± 1 kcal/mol

reactant: C1N=N[C@H]2[C@@:2]([CH3:1])(O1)[NH:3]2
product: C1N=NC([NH2:3])[C:2](=[CH2:1])O1
bonds: broken C1–H4, C2–N3; formed N3–H4
barrier: 61 ± 1 kcal/mol
reaction energy: -10 ± 1 kcal/mol

reactant: C[C@:1]12[C@H](N=NC[O:3]1)[NH:2]2
product: C[C:1]1=[N:2]C1/N=N\C[OH:3]
bonds: broken C1–O3, N2–H4; formed O3–H4
barrier: 63 ± 1 kcal/mol
reaction energy: +20 ± 1 kcal/mol

reactant: CN1C=[CH:1]C(C)([OH:2])C1
product: C[N+]1=C[CH2:1]C(C)([O-:2])C1
bonds: broken O2–H3; formed C1–H3
barrier: 52 ± 1 kcal/mol
reaction energy: +38 ± 1 kcal/mol

reactant: CN1C=C[C:1](C)([OH:2])[CH2:3]1
product: CN(/C=C\[C:1](C)=[O:2])[CH3:3]
bonds: broken C1–C3, O2–H4; formed C3–H4
barrier: 54 ± 1 kcal/mol
reaction energy: +4 ± 1 kcal/mol

reactant: CN1C=C[C:1]([CH3:2])([OH:3])C1
product: CN1C=C[C:1](=[O:3])C1.[CH4:2]
bonds: broken C1–C2, O3–H4; formed C2–H4
barrier: 84 ± 1 kcal/mol
reaction energy: +2 ± 1 kcal/mol

reactant: C[N:1]1C=C[C:2](O)([CH3:3])[CH2:4]1
product: C/[N:1]=C/C=[C:2](/O)[CH2:4][CH3:3]
bonds: broken N1–C4, C2–C3; formed C3–C4
barrier: 88 ± 1 kcal/mol
reaction energy: +4 ± 1 kcal/mol

reactant: C[Si](C)(C)[C@H:4]1[CH2:1][CH2:2][C@@H:3]1S
product: C[Si](C)(C)/[CH:4]=[CH:3]/S.[CH2:1]=[CH2:2]
bonds: broken C1–C4, C2–C3
barrier: 62 ± 2 kcal/mol
reaction energy: +20 ± 1 kcal/mol

reactant: C[Si](C)(C)[C@H:2]1CC[C@@H:1]1[SH:3]
product: C[Si](C)(C)[C:2]1=[CH:1]CC1.[SH2:3]
bonds: broken C1–S3, C2–H4; formed S3–H4
barrier: 66 ± 1 kcal/mol
reaction energy: +23 ± 1 kcal/mol

reactant: C[Si](C)(C)[C@H]1C[CH2:1][C@@H:2]1[SH:3]
product: C[Si](C)(C)C(C[CH3:1])[CH:2]=[S:3]
bonds: broken C1–C2, S3–H4; formed C1–H4
barrier: 66 ± 1 kcal/mol
reaction energy: -8 ± 1 kcal/mol

reactant: C[Si](C)(C)[C@H:2]1CC[C@@H:1]1[SH:3]
product: C[Si](C)(C)[CH:2]1CC[CH2:1][S:3]1
bonds: broken C1–C2, S3–H4; formed C1–H4, C2–S3
barrier: 81 ± 2 kcal/mol
reaction energy: -22 ± 1 kcal/mol

reactant: C[Si:2](C)([C@H:1]1CC[C@@H]1S)[CH3:3]
product: C[Si:2](C)=[C:1]1CCC1S.[CH4:3]
bonds: broken C1–H4, Si2–C3; formed C3–H4
barrier: 96 ± 1 kcal/mol
reaction energy: +51 ± 1 kcal/mol

reactant: N[C:1]1=C=C[CH2:2][O:3][C:4]1=O
product: N[C:1]#CC=[CH2:2].O=[C:4]=[O:3]
bonds: broken C1–C4, C2–O3
barrier: 24 ± 1 kcal/mol
reaction energy: -21 ± 1 kcal/mol

reactant: O=C1OCC=[C:2]=C1[NH2:1]
product: O=C1OCC=[CH:2]C1=[NH:1]
bonds: broken N1–H3; formed C2–H3
barrier: 31 ± 1 kcal/mol
reaction energy: -41 ± 1 kcal/mol

reactant: NC1=[C:1]=[CH:2][CH2:3]OC1=O
product: NC1=[C:1]2[CH2:2][CH:3]2OC1=O
bonds: broken C3–H4; formed C1–C3, C2–H4
barrier: 49 ± 1 kcal/mol
reaction energy: 0 ± 1 kcal/mol

reactant: NC1=C=[CH:1][CH2:2][O:3][C:4]1=O
product: NC(C#[CH:1])=[C:4]=O.[CH2:2]=[O:3]
bonds: broken C1–C2, O3–C4
barrier: 52 ± 1 kcal/mol
reaction energy: +36 ± 1 kcal/mol